Lowest calculated barriers found (electronic energies, gas phase; products apart; closed-shell steps only)

C=NC1(OC)CNO/C1=C\C
→ C/C=C1\ONC\C1=N/C.C=O: ΔE +10.4 ± 0.8 kcal/mol   Ea = 44.6 ± 0.8 kcal/mol
→ C/C=C1\ONC\C1=N\C.C=O: ΔE +11.1 ± 0.8 kcal/mol   Ea = 50.7 ± 0.8 kcal/mol
→ C=CC1=C(OC)CNO1.C=N: ΔE +27.2 ± 0.8 kcal/mol   Ea = 87.8 ± 0.8 kcal/mol
NSC1=COCC1Br
→ NS[C@]1(C=O)C[C@H]1Br: ΔE +10.5 ± 0.6 kcal/mol   Ea = 56.2 ± 2.1 kcal/mol
→ NSC1=COC(Br)C1: ΔE +0.5 ± 0.6 kcal/mol   Ea = 56.3 ± 0.6 kcal/mol
→ C/C(Br)=C(\C=O)SN: ΔE +1.4 ± 0.6 kcal/mol   Ea = 69.3 ± 0.6 kcal/mol
→ C=C(Br)C(C=O)SN: ΔE +7.8 ± 0.6 kcal/mol   Ea = 72.1 ± 0.6 kcal/mol
F[C@H]1N[C@@H]2CCC[C@H]1O2
→ C1=N[C@@H]2CCC[C@H]1O2.F: ΔE +12.1 ± 0.6 kcal/mol   Ea = 46.3 ± 0.6 kcal/mol
→ O[C@@H]1CCCC=N[C@@H]1F: ΔE +9.9 ± 0.6 kcal/mol   Ea = 62.2 ± 0.6 kcal/mol
→ N[C@H](F)[C@H]1CCC=CO1: ΔE +7.4 ± 0.6 kcal/mol   Ea = 77.8 ± 0.6 kcal/mol
→ O[C@H]1CCC=C[C@@H](F)N1: ΔE +12.2 ± 0.6 kcal/mol   Ea = 78.1 ± 0.6 kcal/mol
→ O[C@@H]1CCC=CN[C@@H]1F: ΔE +9.0 ± 0.6 kcal/mol   Ea = 78.8 ± 0.6 kcal/mol
→ F[C@H]1N[C@@H]2CCC[C-]1[OH+]2: ΔE +76.3 ± 0.7 kcal/mol   Ea = 89.1 ± 0.6 kcal/mol
→ CCC[C@H]1OC=N[C@@H]1F: ΔE +4.7 ± 0.6 kcal/mol   Ea = 95.7 ± 0.6 kcal/mol
C[C@H]1C[C@H](N=C=N)OCO1
→ CC(C/C=N\C=N)OC=O: ΔE -3.0 ± 0.7 kcal/mol   Ea = 46.4 ± 0.8 kcal/mol
→ CC1C=COCO1.N#CN: ΔE +16.8 ± 0.7 kcal/mol   Ea = 46.9 ± 0.7 kcal/mol
→ CC(C/C=N/C#N)OCO: ΔE +7.8 ± 0.7 kcal/mol   Ea = 48.9 ± 0.7 kcal/mol
→ C=O.CC1CC=NC(=N)O1: ΔE +15.3 ± 0.7 kcal/mol   Ea = 51.9 ± 0.7 kcal/mol
→ CC1C/C=N\C(=N)OCO1: ΔE +3.5 ± 0.7 kcal/mol   Ea = 55.9 ± 0.7 kcal/mol
→ C[C@H]1C[C@H](NC#N)OCO1: ΔE -1.8 ± 0.7 kcal/mol   Ea = 81.1 ± 0.8 kcal/mol
→ C[C@H]1C[C@@H]2N=C(N)[C@H](O1)O2: ΔE -16.2 ± 0.7 kcal/mol   Ea = 85.3 ± 0.7 kcal/mol
→ CC(C)OCO/C=N/C#N: ΔE +5.2 ± 0.7 kcal/mol   Ea = 89.2 ± 0.7 kcal/mol
→ CC(C)OCO/C=N\C#N: ΔE +6.6 ± 0.7 kcal/mol   Ea = 90.9 ± 0.7 kcal/mol
C=C/C(=C\C)C[SiH3]
→ CC1CC=C1C[SiH3]: ΔE +7.6 ± 0.5 kcal/mol   Ea = 48.1 ± 0.5 kcal/mol
→ C=[SiH2].CC=C=CC: ΔE +56.0 ± 0.5 kcal/mol   Ea = 76.7 ± 0.5 kcal/mol
C[C@H]1C[C@@](C)(CN)[C@H]1O
→ CCCC(C)(C=O)CN: ΔE -9.2 ± 0.6 kcal/mol   Ea = 79.8 ± 0.6 kcal/mol